Isomers by computed energy, kJ/mol (gas phase, no zero-point energy; best shapes found; ±1.4 kJ/mol)

C#CC1C=COC=C1 < C#CC1=C[C@@H]2O[C@@H]2C1 < C1=CC2(C=CO1)C=C2 < [CH-]=C=C1C=C[OH+]C=C1
0, 28, 63, 265